[1,3] shift of a group, calculated (gas phase, no zero-point energy; closed-shell steps only; from a machine-learned potential, ±0.6 kcal/mol)

(reaction energy; kcal/mol)
- C=CC(C)(F)CCl → C/C(=C/CF)CCl: +3
- CN=C=C(N)PC → CPC(C)(N)C#N: -31
- C=C(C)O[C@H](N)[C@H](C)O → CC(=O)C[C@H](N)[C@H](C)O: -14
- COC1=C(S)OCO1 → CC1(S)OCOC1=O: -44
- SCC1=CCCOC1 → C=C1COCCC1S: +2
- C=C=NC(Cl)(Br)CC → C=C(Cl)/N=C(\Br)CC: -13
- CC#CCB(C)C → C=C=C(C)B(C)C: -2
- C1CC2=C(COC2)N1 → C=C1CCNC12CO2: +12
- CNCSC(C)=O → CNCOC(C)=S: +9
- CON(C=C(C)C)CO → COC(C)(C)/C=N/CO: -33
- N=C(N)C1(Br)CC1=O → NC1=C(Br)CC(=O)N1: -45
- C#CCB(C)C → C=C=CB(C)C: -6
- [BH3-]/[O+]=C/CC#C → [BH3-]/[O+]=C\C=C=C: -7
- C=N/C(=N\N)SC → C=NC(=S)N(C)N: -4
- C1=NC2CCNCN2C1 → C1=N\C2CN2CNCC/1: +32
- COP(=O)(CCF)OC → C=P(OC)(OC)OCF: +48
- COC(=O)SN(S)C#CO → COC(=O)SC(O)=C=NS: -33
- CC(=O)C(C=S)C(C)=O → CC(=O)/C=C(\C)OC=S: +8
- C=C(Cl)C(F)Br → F/C=C(\Cl)CBr: 0